Computed reactions, easiest found (gas phase, no zero-point energy; from a machine-learned potential, ±0.6 kcal/mol)

C/C=C([SiH3])/C(F)=C\N

| product | barrier (kcal/mol) | reaction energy (kcal/mol) | kind |
|---|---|---|---|
| CC/C([SiH3])=C(/F)C=N | 30.6 | -2.4 | [1,5] hydrogen shift |